Calculated reaction path (gas phase, no zero-point energy; ±0.7 kcal/mol)

C/N=C(\O)C(C)(N)CS → C=S.CN/C(O)=C(\C)N

Start (Å)
C 1.72 1.42 -1.83
N 0.97 1.17 -0.61
C 0.55 0.00 -0.40
O 0.73 -1.08 -1.23
C -0.23 -0.40 0.82
C -0.40 0.77 1.77
N 0.55 -1.44 1.50
C -1.60 -0.96 0.39
S -2.68 0.16 -0.55
H 2.64 0.81 -1.87
H 1.13 1.22 -2.73
H 2.02 2.46 -1.86
H 1.27 -0.81 -1.98
H -0.96 1.58 1.30
H 0.57 1.15 2.07
H -0.95 0.44 2.66
H 0.08 -1.71 2.36
H 0.62 -2.26 0.92
H -1.45 -1.87 -0.19
H -2.17 -1.22 1.28
H -1.92 0.23 -1.64

Saddle point (Å), 35.2 kcal/mol above the start
C 1.11 1.43 -2.02
N 0.52 1.15 -0.71
C 0.70 -0.09 -0.16
O 1.38 -1.04 -0.86
C 0.22 -0.45 1.07
C -0.33 0.56 2.03
N 0.54 -1.70 1.60
C -1.75 -0.88 -0.20
S -2.33 0.29 -1.21
H 2.19 1.30 -1.97
H 0.69 0.82 -2.82
H 0.90 2.47 -2.26
H 1.29 -0.87 -1.80
H -0.79 1.40 1.52
H 0.47 0.93 2.68
H -1.08 0.09 2.66
H -0.19 -2.08 2.18
H 0.83 -2.37 0.91
H -1.27 -1.77 -0.58
H -2.13 -0.96 0.82
H -0.47 1.42 -0.68

Product (Å), 31.9 kcal/mol from the start
C 1.24 1.81 -1.52
N 0.17 1.21 -0.72
C 0.41 -0.12 -0.34
O 0.73 -1.05 -1.31
C 0.45 -0.53 0.95
C 0.23 0.37 2.11
N 0.80 -1.84 1.26
C -2.22 -0.90 -0.30
S -2.56 -0.48 -1.83
H 2.14 1.87 -0.92
H 1.47 1.26 -2.43
H 0.94 2.82 -1.79
H 0.04 -1.01 -1.99
H -0.03 1.37 1.77
H 1.13 0.42 2.73
H -0.58 -0.01 2.74
H 0.35 -2.22 2.08
H 0.80 -2.47 0.47
H -1.72 -1.84 -0.07
H -2.56 -0.30 0.54
H -0.72 1.28 -1.21

Bond lengths, start to saddle to product (Å; atoms in order): C5–C8 1.54, 2.38, 2.98; S9–H21 1.34, 2.25, 2.62; N2–H21 3.21, 1.03, 1.02